[R]C1CO1 with hydroxide (hydrogen transfer between molecules): computed barriers for 6 substituents R (gas phase, no zero-point energy; relative to the pair in contact; products in contact; lowest routes found)

R = 4-cyanophenyl: N#Cc1ccc(C2CO2)cc1.[OH-] → N#Cc1ccc(C2[CH-]O2)cc1.O

| R | barrier (eV) | reaction energy (eV) |
|---|---|---|
| fluoro | 0.20 ± 0.02 | 0.11 ± 0.02 |
| trifluoromethoxy | 0.23 ± 0.03 | 0.03 ± 0.03 |
| methoxy | 0.52 ± 0.01 | 0.47 ± 0.01 |
| 4-cyanophenyl | 0.52 ± 0.04 | 0.40 ± 0.04 |
| benzyl | 0.54 ± 0.02 | 0.51 ± 0.02 |
| aminomethyl | 0.78 ± 0.02 | 0.75 ± 0.02 |